CC(=O)OC1CO1 with 7 partners: lowest computed barriers found (gas phase, electronic energies; relative to the pair in contact; products in contact; from a machine-learned potential, ±3 kJ/mol)

- cyanomethanide → C[C@@]([O-])(CC#N)O[C@H]1CO1 (barrier 12 kJ/mol, reaction energy -71 kJ/mol)
- methanethiolate → CC(=O)[O-].CSCC=O (barrier 21 kJ/mol, reaction energy -194 kJ/mol)
- cyanide → C[C@@]([O-])(C#N)O[C@@H]1CO1 (barrier 36 kJ/mol, reaction energy +9 kJ/mol)
- acetate → CC(=O)OCC=O.CC(=O)[O-] (barrier 41 kJ/mol, reaction energy -105 kJ/mol)
- methoxymethyl cation → C/[O+]=C(\C)OC1CO1.C=O (barrier 45 kJ/mol, reaction energy -46 kJ/mol)
- nitronium → CC1=[O+]CC(O[N+](=O)[O-])O1 (barrier 73 kJ/mol, reaction energy -155 kJ/mol)
- ammonium → CC1=[O+]CC(O)O1.N (barrier 94 kJ/mol, reaction energy -89 kJ/mol)